Easiest calculated reactions found for FC(F)(F)OCCBr, by partner (gas phase, electronic energies; reactants and products apart; closed-shell steps only; from a machine-learned potential, ±3 kJ/mol)

| partner | products | barrier (kJ/mol) | reaction energy (kJ/mol) |
|---|---|---|---|
| hydrogen bromide | F.FC(F)(Br)OCCBr | 192 | +36 |
| N,N-dimethylvinylamine | C=COC(F)(F)F.CC(Br)N(C)C | 200 | -19 |
| formonitrile oxide | FC(F)(F)OCCO/N=C\Br | 207 | -97 |
| hydrogen chloride | F.FC(F)(Cl)OCCBr | 210 | +37 |
| hydrogen fluoride | Br.FCCOC(F)(F)F | 256 | +35 |
| hydrogen cyanide | FC(F)(F)OCC/N=C\Br | 303 | -29 |